Computed activation energies (electronic energies, gas phase; relative to separate molecules; closed-shell steps only)

reaction, barrier (kcal/mol)
C=CP(O)CC.CCOC(O)Br>>CCOC(O)(Br)CCP(O)CC,83.7 ± 0.9
CC/C=C\Br.O=C1C/C1=C\F>>CC[C@H]1[C@@H](Br)OC2=C(C2)[C@@H]1F,30.5 ± 0.8
CC/C=C\Br.O=C1C/C1=C\F>>CC[C@H]1OC2=C(C2)[C@@H](F)[C@H]1Br,30.9 ± 0.8
CC/C=C\Br.O=C1C/C1=C\F>>CCC[C@H](Br)[C@H](F)C1=CC1=O,36.3 ± 0.8
C/C=C/C(C)=C(\C)NN>>C=C(NN)[C@]1(C)C[C@H]1C,72.7 ± 2.1
CC1(O)CC=C(Br)C1>>CC1=CC(Br)=CC1.O,66.3 ± 0.6
CC1(O)CC=C(Br)C1>>CC1=CC=C(Br)C1.O,67.0 ± 0.6
CC1(O)CC=C(Br)C1>>C=CC(Br)CC(C)=O,67.8 ± 0.6
CC1(O)CC=C(Br)C1>>CC(=O)C/C=C(\C)Br,83.3 ± 0.6
CC1(O)CC=C(Br)C1>>C[C@]12CC[C@](Br)(C1)O2,83.5 ± 2.1
CC1(O)CC=C(Br)C1>>C/C=C(/Br)CC(C)=O,83.7 ± 0.6
CC1(O)CC=C(Br)C1>>C.O=C1CC=C(Br)C1,91.8 ± 0.6
C/N=C\C(=O)Br>>C=N/C=C(\O)Br,41.8 ± 0.4
C/N=C\C(=O)Br>>C[NH+]=C=C([O-])Br,74.8 ± 0.4
O/N=C1/C=NCC1F>>F.O=NC1=CCN=C1,43.9 ± 0.6
O/N=C1/C=NCC1F>>F.O/N=C1\C=CN=C1,62.9 ± 0.6
O/N=C1/C=NCC1F>>O=N[C@H]1C=NC[C@H]1F,78.2 ± 0.6
O/N=C1/C=NCC1F>>O/N=C1/[C]NCC1F,80.8 ± 0.6
O/N=C1/C=NCC1F>>[C-]#[N+]CC(F)/C=N\O,84.7 ± 0.6
O/N=C1/C=NCC1F>>ONC1=C=NCC1F,90.0 ± 0.6
O/N=C1/C=NCC1F>>O=NC1=CNCC1F,93.0 ± 0.6
O/N=C1/C=NCC1F>>ONC1=CN=CC1F,93.5 ± 0.6
CC1=CB1.NPCSC=O>>CC1=CBOC1SCPN,14.5 ± 0.7
CC1=CB1.NPCSC=O>>CC1(NPCSC=O)BC1,51.0 ± 0.7
CC1=CB1.NPCSC=O>>C[C@H]1B[C@@H]1NPCSC=O,52.7 ± 0.7
CC1=CB1.NPCSC=O>>C=C1BC1OCSCPN,66.3 ± 0.8
CC1(S)CC=CC1=N>>C[C@]12CC=C[C@@]1(N)S2,49.4 ± 0.6
CC1(S)CC=CC1=N>>C=C/C=C(/[NH-])C(C)=[SH+],65.1 ± 2.1
CC1(S)CC=CC1=N>>C/C=C\C(=N)C(C)=S,80.1 ± 0.6
CC1(S)CC=CC1=N>>CC1(S)C=CC=C1N,90.7 ± 0.6
CC1(S)CC=CC1=N>>CC(S)C/C=C\C#N,93.5 ± 0.6